Calculated reaction energies (gas phase, no zero-point energy; relative to separate molecules; ±0.4 kcal/mol)

C#N.COC/C=C/O
- COCC(C=N)C=O: ΔE = -15.1 kcal/mol  (addition)
- C=NC(O)/C=C/OC: ΔE = -6.3 kcal/mol  (addition)
- COC/C=C/OC=N: ΔE = -9.7 kcal/mol  (addition)
C=COC.O/C=C/C1CCC1
- CO[C@@H](C)[C@@H](C=O)C1CCC1: ΔE = -29.0 kcal/mol  (addition)
- CO[C@@H](C)[C@H](C=O)C1CCC1: ΔE = -29.8 kcal/mol  (addition)
- COC(C)O/C=C/C1CCC1: ΔE = -19.2 kcal/mol  (addition)
- CO[C@@H](C)[C@@H](O)C=C1CCC1: ΔE = -21.0 kcal/mol  (addition)
- COCCC(O)C=C1CCC1: ΔE = -17.2 kcal/mol  (addition)